Loss of hydrogen chloride: 15 computed examples (electronic energies, gas phase; products apart; closed-shell steps only; from a machine-learned potential)

barrier, reaction energy in kcal/mol
C/C=C(N)\C(C)=C(/S)Cl → C/C=C(/N)C(C)=C=S.Cl: 51.2 ± 0.6, 17.2 ± 0.6
CC1=C(C(O)CCl)N1 → C=C(O)C1=C(C)N1.Cl: 63.6 ± 0.6, 11.6 ± 0.6
C/C(S)=N\[C@](O)(Cl)[C@](C)(O)Br → C=C(S)/N=C(\O)C(C)(O)Br.Cl: 33.6 ± 0.8, 13.1 ± 0.8
CC(C)C(C)(N)Cl → CC(C)=C(C)N.Cl: 76.9 ± 0.5, 20.6 ± 0.5
N=C(Cl)[C@H]1CO[C@@]1(N)Cl → Cl.N=C(Cl)C1COC1=N: 25.4 ± 0.6, 7.5 ± 0.6
CC#CCC(Cl)CC → CC#CC/C=C\C.Cl: 61.0 ± 0.6, 21.5 ± 0.6
C/C(=C/Cl)CCCl → C=C/C(C)=C\Cl.Cl: 59.3 ± 0.5, 15.5 ± 0.5
O=C1CC[SiH2]C1(Cl)Br → Cl.O=C1CC[SiH]=C1Br: 66.2 ± 2.1, 25.6 ± 0.6
CC1=C[C@H](Cl)C[C@H]1C → CC1=CC=CC1C.Cl: 44.1 ± 0.6, 17.1 ± 0.6
CC(Cl)(Br)BO → C=C(Br)BO.Cl: 48.1 ± 0.4, 14.9 ± 0.4
C=C=C=CC(C)(Cl)C=N → C=C=C=CC(=C)C=N.Cl: 47.8 ± 0.7, 14.0 ± 0.6
C=CC(=O)OC(O)(Cl)SC → C=CC(=O)OC(=O)SC.Cl: 27.1 ± 0.7, -3.7 ± 0.7
CO[C@]1(S)[C@@H](C)[C@]1(F)P(C)Cl → C=P[C@@]1(F)[C@H](C)[C@@]1(S)OC.Cl: 62.7 ± 0.8, 40.8 ± 0.8
CSC1(CCCl)CCC1 → C=CC1(SC)CCC1.Cl: 60.0 ± 0.6, 18.2 ± 0.6
N=C(Cl)[C@H]1CO[C@@]1(N)Cl → Cl.N#C[C@H]1CO[C@@]1(N)Cl: 41.4 ± 0.6, 5.9 ± 0.6